[R]C=CC#N with formic acid (addition): calculated barriers against R (gas phase, no zero-point energy; relative to separate molecules; lowest routes found; ±0.03 eV)

R = cyanomethyl: N#C/C=C\CC#N.O=CO → N#CCC(CC#N)OC=O

| R | barrier relative to R = H (eV) | reaction energy (eV) |
|---|---|---|
| cyano | +0.24 | -0.46 |
| propargyl | -0.05 | -0.71 |
| carboxy | +0.12 | -0.59 |
| acetoxy | -0.14 | -0.71 |
| silyl | +0.05 | -0.46 |
| 2-furyl | +0.16 | -0.40 |
| cyanomethyl | -0.05 | -0.68 |
| vinyl | +0.12 | -0.40 |
| H | 0.00 | -0.64 |
(R = H: 1.50 eV)